Computed barriers for different R in [R]CN with hydrogen chloride (gas phase, electronic energies; reactants and products apart; closed-shell steps only; lowest routes found; from a machine-learned potential)

R = cyano: Cl.N#CCN → N.N#CCCl

R,barrier / kcal/mol,reaction energy / kcal/mol
acetyl,56.9 ± 0.4,-0.5 ± 0.4
methyl,52.5 ± 0.3,-4.7 ± 0.3
H,56.1 ± 0.3,-4.4 ± 0.2
methoxy,39.5 ± 0.4,-0.6 ± 0.3
bromo,65.2 ± 0.3,5.8 ± 0.3
cyano,59.7 ± 0.4,1.9 ± 0.4
fluoro,61.1 ± 0.3,6.1 ± 0.3